Isomers by computed energy, kcal/mol (gas phase, no zero-point energy; best shapes found; machine-learned potential, ±0.5 kcal/mol)

isomer,energy
CC/C(Br)=C(/C)CBr,0.0
C/C=C(/Br)C(C)CBr,1.0
CC/C(=C/Br)C(C)Br,1.2
CC[C@]1(Br)[C@@H](Br)[C@H]1C,11.2

isomer,energy
O=C1CCPCO1,0.0
C=PCCC(=O)O,2.6
OC1=CCPCO1,17.1
O=CCCPC=O,21.2
O=CCCP1CO1,21.7
O=C=CCPCO,32.2